Hydrogen transfer between molecules: 5 computed examples (electronic energies, gas phase; relative to separate molecules; products in contact; from a machine-learned potential)

(barrier, reaction energy; kcal/mol)
C#CCC1=CC(=O)OC1=O.[CH2-][S+](C)C → C#C/C=C1\C=C([O-])OC1=O.C[S+](C)C: 4.3 ± 1.0, -16.9 ± 1.0
C1=COCSN=1.CSC(C)(C)S → C1=COC[S+]=N1.CSC(C)(C)[S-]: 8.6 ± 2.2, -12.6 ± 2.2
C/C(C=S)=C\O.CCN1C=C1C → C/C(C=S)=C\[O-].CC[N+]1=C(C)C1: 13.0 ± 0.8, -14.6 ± 0.8
CC1(N=S)CS1.SC1=NCCS1 → CC1([NH+]=S)CS1.[S-]C1=NCCS1: 16.6 ± 2.2, 0.6 ± 2.2
C/C(C=S)=C\O.CCN1C=C1C → C/C(=C/[S-])CO.C=C1C=[N+]1CC: 46.0 ± 2.2, 27.5 ± 2.2